Computed reactions, easiest found (gas phase, electronic energies; relative to the pair in contact; products in contact)

C=[N+]([O-])[O-].CS(=O)CC(=O)Cl
  C=[N+]([O-])O.CS(=O)/C=C(\[O-])Cl   activation energy 0.41 ± 0.03 eV, ΔE 0.27 ± 0.03 eV
  C=N[O-].CS(=O)(=O)CC(=O)Cl   activation energy 3.14 ± 0.09 eV, ΔE 0.22 ± 0.03 eV